Easiest reactions found, calculated (gas phase, electronic energies; reactants and products apart; closed-shell steps only)

C=C(O)C(=O)C(C)CC
- CC[C@@H](C)[C@]1(O)CC1=O: barrier 43.0 ± 0.4 kcal/mol, ΔE = 33.4 ± 0.4 kcal/mol
- C=C1O[C@@]1(O)[C@@H](C)CC: barrier 48.4 ± 0.4 kcal/mol, ΔE = 31.1 ± 0.4 kcal/mol
- C[C@@H]1C(=O)[C@@](C)(O)[C@@H]1C: barrier 64.3 ± 2.0 kcal/mol, ΔE = 8.5 ± 0.4 kcal/mol
- CC/C(C)=C(\O)C(C)=O: barrier 66.8 ± 0.4 kcal/mol, ΔE = -0.5 ± 0.4 kcal/mol
- CCC(C)C(=O)C(C)=O: barrier 70.2 ± 0.4 kcal/mol, ΔE = -4.8 ± 0.4 kcal/mol  ([1,3] hydrogen shift)
- C=C(O)/C(O)=C(\C)CC: barrier 72.9 ± 0.4 kcal/mol, ΔE = 14.4 ± 0.4 kcal/mol  ([1,3] hydrogen shift)
- C=C(O)[C@@]1(O)C[C@H]1CC: barrier 87.9 ± 2.0 kcal/mol, ΔE = 24.1 ± 0.4 kcal/mol
- C[C@@H]1CCC[C@@H](O)C1=O: barrier 97.0 ± 0.4 kcal/mol, ΔE = -13.7 ± 0.4 kcal/mol
- C=C=O.CCC(C)C=O: barrier 106.2 ± 0.4 kcal/mol, ΔE = 25.5 ± 0.4 kcal/mol  (loss of ketene)

---

C=N[C@@]1(SC)O[C@]1(N)O
- CS/C(=N/CN)C(=O)O: barrier 25.2 ± 0.7 kcal/mol, ΔE = -32.6 ± 0.6 kcal/mol
- C=N/C(=[S+]/C)C(=O)[O-].N: barrier 38.9 ± 0.7 kcal/mol, ΔE = 5.5 ± 0.6 kcal/mol  (loss of ammonia)

---

COC(Br)C#N.C[Si]1(O)CC1
- CO[C@@H](Br)C1=N[Si@@](C)(O)CC1: barrier 28.2 ± 0.8 kcal/mol, ΔE = -66.1 ± 0.8 kcal/mol
- COC(Br)C(=N)O[Si]1(C)CC1: barrier 56.8 ± 0.8 kcal/mol, ΔE = -15.3 ± 0.8 kcal/mol  (addition)
- COC(Br)C(=N)C[Si]1(O)CC1: barrier 86.9 ± 0.8 kcal/mol, ΔE = -17.0 ± 0.8 kcal/mol  (addition)

---

C=C(C)C(N)=S.C=C(N)PC=O
- CC(C)(C/C(N)=P\C=O)C(N)=S: barrier 20.6 ± 0.8 kcal/mol, ΔE = -32.2 ± 0.8 kcal/mol  (addition)
- CC(C)(CC(=N)PC=O)C(N)=S: barrier 29.2 ± 0.8 kcal/mol, ΔE = -24.4 ± 0.8 kcal/mol  (addition)
- C=C(N)PC(O)CC(=C)C(N)=S: barrier 29.2 ± 0.8 kcal/mol, ΔE = -14.9 ± 0.8 kcal/mol  (addition)

---

C/C=C(/Cl)Br.CC(Br)SC=S
- C=C[C@@](Cl)(Br)SCS[C@H](C)Br: barrier 34.2 ± 0.8 kcal/mol, ΔE = -12.7 ± 0.8 kcal/mol  (addition)
- C[C@@H]1C[C@H](Br)SCS[C@]1(Cl)Br: barrier 70.3 ± 2.2 kcal/mol, ΔE = -26.4 ± 0.8 kcal/mol

---

CC(C)C(C)(O)/C(F)=C/CN
- CC(C)[C@@]1(C)O[C@]1(F)CCN: barrier 68.0 ± 0.8 kcal/mol, ΔE = 1.6 ± 0.8 kcal/mol
- CC(=O)/C(F)=C/CN.CCC: barrier 86.7 ± 0.8 kcal/mol, ΔE = 10.0 ± 0.8 kcal/mol
- CC(=O)C(C)C.NC/C=C\F: barrier 87.1 ± 0.8 kcal/mol, ΔE = 12.0 ± 0.8 kcal/mol
- C.CC(C)C(=O)/C(F)=C/CN: barrier 87.2 ± 0.8 kcal/mol, ΔE = 7.0 ± 0.8 kcal/mol  (loss of methane)

---

C=C(C)C(O)(NC)N(C)C
- C=C(C)C(=O)NC.CNC: barrier 36.0 ± 0.7 kcal/mol, ΔE = -3.6 ± 0.7 kcal/mol  (loss of dimethylamine)
- C=CC.CNC(=O)N(C)C: barrier 60.8 ± 0.8 kcal/mol, ΔE = -8.4 ± 0.7 kcal/mol  (loss of propene)

---

CCON=C=C=NNC
- CC=O.CN/N=C/C#N: barrier 18.4 ± 0.6 kcal/mol, ΔE = -64.2 ± 0.6 kcal/mol  (loss of acetaldehyde)
- C=N.CCO/N=C/C#N: barrier 27.8 ± 0.6 kcal/mol, ΔE = -39.6 ± 0.6 kcal/mol
- C=C.CNN=C=CN=O: barrier 60.5 ± 0.7 kcal/mol, ΔE = 14.7 ± 0.6 kcal/mol  (loss of ethylene)

---

C[C@H](C1=CC=CC1)[C@@H](C)Cl
- C[C@H](C1=CCC=C1)[C@@H](C)Cl: barrier 29.9 ± 0.7 kcal/mol, ΔE = -0.2 ± 0.7 kcal/mol  ([1,5] hydrogen shift)
- C[C@H]1[C@H](Cl)C[C@]12C=CCC2: barrier 63.7 ± 0.7 kcal/mol, ΔE = 7.6 ± 0.7 kcal/mol
- C[C@@H]1[C@@]2(C=CCC2)[C@]1(C)Cl: barrier 70.5 ± 0.7 kcal/mol, ΔE = 11.7 ± 0.7 kcal/mol
- C/C(=C1/C=CCC1)C(C)Cl: barrier 80.2 ± 0.8 kcal/mol, ΔE = -0.3 ± 0.7 kcal/mol  ([1,5] hydrogen shift)

---

C=C=CCOC(C)N
- C=C1[CH-]COC(C)[NH2+]1: barrier 33.1 ± 0.6 kcal/mol, ΔE = 26.9 ± 0.6 kcal/mol  (ring closure (ring of 6))
- C=CC=C.CC(N)=O: barrier 42.9 ± 0.6 kcal/mol, ΔE = -27.7 ± 0.6 kcal/mol  (loss of butadiene)
- C=C=CCO.CC=N: barrier 56.3 ± 0.6 kcal/mol, ΔE = 15.6 ± 0.6 kcal/mol
- C=CC(=C)C.NC=O: barrier 80.6 ± 0.6 kcal/mol, ΔE = -25.1 ± 0.6 kcal/mol
- C.C=C=CCOC=N: barrier 87.8 ± 0.6 kcal/mol, ΔE = 8.8 ± 0.6 kcal/mol  (loss of methane)

---

O=C=CCCF.OC(Cl)SSS
- O=C[C@@H](CCF)O[C@@H](Cl)SSS: barrier 70.5 ± 0.8 kcal/mol, ΔE = -11.1 ± 0.9 kcal/mol  (addition)

---

O[BH2-][NH2+]CCF
- BNCCF.O: barrier 29.6 ± 0.4 kcal/mol, ΔE = 12.4 ± 0.4 kcal/mol  (loss of water)
- OBNCCF.[H][H]: barrier 41.6 ± 0.4 kcal/mol, ΔE = -10.1 ± 0.4 kcal/mol  (loss of hydrogen)
- O[BH-]1[NH2+]C1CF.[H][H]: barrier 65.2 ± 0.4 kcal/mol, ΔE = 22.9 ± 0.4 kcal/mol  (loss of hydrogen)
- [H][H].[O-]B[NH2+]CCF: barrier 67.8 ± 0.5 kcal/mol, ΔE = 22.3 ± 0.4 kcal/mol  (loss of hydrogen)
- C=C[NH2+][BH2-]O.F: barrier 69.1 ± 0.4 kcal/mol, ΔE = 14.1 ± 0.4 kcal/mol  (loss of hydrogen fluoride)
- CCNBO.F: barrier 70.0 ± 0.6 kcal/mol, ΔE = -33.6 ± 0.4 kcal/mol  (loss of hydrogen fluoride)
- CCF.NBO: barrier 83.3 ± 0.5 kcal/mol, ΔE = -30.0 ± 0.4 kcal/mol